Addition: 6 computed examples (electronic energies, gas phase; relative to separate molecules; closed-shell steps only; ±3 kJ/mol)

(barrier, reaction energy; kJ/mol)
- CC(=O)NF.O=P(O)(O)O → CC(O)(NF)OP(=O)(O)O: 30, -36
- C=C=NCCCl.S=C=C=C=CS → [S-]C#C/C(=C\S)CC#[N+]CCCl: 34, -73
- CC=C1CSC1.NOCC1N=N1 → C[C@H](C1=CSC1)N1N[C@@H]1CON: 111, -53
- C#N.NC(=O)COC(F)(F)F → N=COC(=N)COC(F)(F)F: 144, +38
- C=CC(=C)C#N.C[C@]1(N)[C@H]2N[C@H]21 → C/C(C#N)=C/C[C@]12N[C@H]1[C@@]2(C)N: 292, -136
- CC(=O)NC=O.CP(C)C → CC(=O)NC(O)CP(C)C: 341, -32